Calculated reaction energies (gas phase, electronic energies; products apart; ±0.6 kcal/mol)

Start: COC/C=N/C(C)N

| product | reaction energy (kcal/mol) | kind |
|---|---|---|
| C=CNC(C)N.C=O | 11 | loss of formaldehyde |
| C/C=N/C=C/OC.N | 11 | loss of ammonia |
| CO/C=C/NC(C)N | 4 | [1,3] hydrogen shift |
| C=C/N=C/COC.N | 18 | loss of ammonia |


Start: COCC1=C(C)C1

| product | reaction energy (kcal/mol) | kind |
|---|---|---|
| C=C1CC1C.C=O | -2 | loss of formaldehyde |
| C=C1CC1=C.CO | 14 | loss of methanol |